Ring closure (ring of 6), calculated barrier and reaction energy (gas phase, no zero-point energy; closed-shell steps only)

(barrier, reaction energy; kJ/mol)
- C=N/C=N\[C@]1(NC)C[C@@H]1F → C[NH+]1CN=C[N-]C12CC2F: 58 ± 3, 21 ± 3
- C=C/C=C(/CS)C(=O)O → OC1=C(CS)C=CCO1: 133 ± 3, 56 ± 3
- C#C/C(F)=C(/S)C(=C)C → CC1=C(S)C(F)=C=CC1: 137 ± 3, 21 ± 3
- C=C=C=C(C)/C=C/C → CC1=CC(C)CC#C1: 184 ± 1, 64 ± 2
- C=CC#CC(=C)SC → CSC1=C=C=CCC1: 332 ± 9, 126 ± 2